Calculated reaction energies (gas phase, no zero-point energy; reactants and products apart; closed-shell steps only; machine-learned potential)

reactant: CC(=O)NCC(=S)c1ccc(N)cc1
product: CC(=O)NCC(=S)C1=CCC(=N)C=C1
reaction energy: 128 ± 4 kJ/mol

reactant: CC(=O)NCC(=S)c1ccc(N)cc1
product: CC(=O)N1CC(=S)C12C=CC(N)=CC2
reaction energy: 199 ± 4 kJ/mol

reactant: CC(=O)NCC(=S)c1ccc(N)cc1
product: C=NC(C)=O.Nc1ccc(C=S)cc1
reaction energy: 152 ± 4 kJ/mol

reactant: O=C(O)CC(=S)Cc1ccc(C(F)(F)F)cc1
product: O=C1CC(=S)C[C@H]2C=CC(C(F)(F)F)=C[C@@H]2O1
reaction energy: 137 ± 5 kJ/mol

reactant: S=CCCc1ccccc1
product: C1=C[C@H]2C3=C[C@@H]1S[C@@H]2CC3
reaction energy: 105 ± 3 kJ/mol

reactant: S=CCCc1ccccc1
product: C=CSC1C=CC=CC1=C
reaction energy: 138 ± 3 kJ/mol

reactant: S=CCCc1ccccc1
product: C1=CC2=CCCSC2C=C1
reaction energy: 51 ± 3 kJ/mol

reactant: S=CCCc1ccccc1
product: C1=CCC2(C=C1)CC=CS2
reaction energy: 64 ± 3 kJ/mol

reactant: S=CCCc1ccccc1
product: C1=C[C@H]2S[C@@H]3CCC2=C[C@H]13
reaction energy: 253 ± 3 kJ/mol

reactant: S=CCCc1ccccc1
product: S=CC1CC12C=CCC=C2
reaction energy: 154 ± 3 kJ/mol

reactant: S=CCCc1ccccc1
product: S=C1CCC2=CC1C=CC2
reaction energy: 251 ± 3 kJ/mol

reactant: CC1(S)NN1.OC1(F)CS1
product: CC(=S)NNCC(O)(F)S
reaction energy: -196 ± 3 kJ/mol

reactant: C=CSCCS.N#CC=C1CC1
product: CC(N=C=C=C1CC1)SCCS
reaction energy: 69 ± 4 kJ/mol

reactant: C=CSCCS.N#CC=C1CC1
product: SCCSCCN=C=C=C1CC1
reaction energy: 81 ± 4 kJ/mol

reactant: NCC1=C(Br)CN=C=N1
product: C=C(Br)/C(CN)=N\C#N
reaction energy: -117 ± 3 kJ/mol

reactant: NCC1=C(Br)CN=C=N1
product: C=NC#N.NCC#CBr
reaction energy: 93 ± 3 kJ/mol

reactant: NCC1=C(Br)CN=C=N1
product: NCc1ncncc1Br
reaction energy: -258 ± 3 kJ/mol

reactant: NCC1=C(Br)CN=C=N1
product: N=C1N=CC(Br)=C1CN
reaction energy: -171 ± 3 kJ/mol

reactant: NCC1=C(Br)CN=C=N1
product: Br[C@H]1CN=C=N[C@@]12CN2
reaction energy: 34 ± 3 kJ/mol

reactant: O=C1OCNC(NO)C(=O)O1
product: O=C(O)OCNC1NOC1=O
reaction energy: -9 ± 3 kJ/mol

reactant: O=C1OCNC(NO)C(=O)O1
product: O=C1ONC(NCO)C(=O)O1
reaction energy: -14 ± 3 kJ/mol

reactant: O=C1OCNC(NO)C(=O)O1
product: N=C1NCOC(=O)OC1=O.O
reaction energy: -116 ± 3 kJ/mol

reactant: O=C1OCNC(NO)C(=O)O1
product: O=C1OCN2[C@H](NO)[C@@]2(O)O1
reaction energy: 104 ± 3 kJ/mol

reactant: C[Si@H](N)C[C@](S)(CCl)OP
product: C[Si@H](N)C[C@@](Cl)(CS)OP
reaction energy: -11 ± 3 kJ/mol

reactant: C[Si@H](N)C[C@](S)(CCl)OP
product: C[SiH](N)CC(=S)CCl.OP
reaction energy: 49 ± 3 kJ/mol

reactant: C[Si@H](N)C[C@](S)(CCl)OP
product: C[SiH](N)/C=C(/S)CCl.OP
reaction energy: 67 ± 3 kJ/mol

reactant: C[Si@H](N)C[C@](S)(CCl)OP
product: C[SiH](N)C/C(S)=C\Cl.OP
reaction energy: 64 ± 3 kJ/mol

reactant: C[Si@H](N)C[C@](S)(CCl)OP
product: C[Si@H](N)S[C@@](C)(CCl)OP
reaction energy: -68 ± 3 kJ/mol

reactant: C[Si@H](N)C[C@](S)(CCl)OP
product: CC(=S)CCl.C[SiH](N)OP
reaction energy: -63 ± 3 kJ/mol

reactant: C[Si@H](N)C[C@](S)(CCl)OP
product: CCl.C[SiH](N)CC(=S)OP
reaction energy: 37 ± 3 kJ/mol

reactant: CCC(C)SC=O
product: C=CCC.OC=S
reaction energy: 119 ± 2 kJ/mol

reactant: CCC(C)SC=O
product: C/C=C\C.OC=S
reaction energy: 113 ± 2 kJ/mol

reactant: CCC(C)SC=O
product: CCC(C)OC=S
reaction energy: 38 ± 2 kJ/mol

reactant: CCC(C)SC=O
product: CCC(C)S.[C-]#[O+]
reaction energy: 29 ± 2 kJ/mol

reactant: CCC(C)SC=O
product: CC(S)CCC=O
reaction energy: 32 ± 2 kJ/mol

reactant: CCC(C)SC=O
product: C[C@H]1CC[C@@H](O)S1
reaction energy: -15 ± 2 kJ/mol

reactant: CCC(C)SC=O
product: CCCCSC=O
reaction energy: 6 ± 2 kJ/mol

reactant: NC1NNCNN1
product: N/C=N\NCNN
reaction energy: 2 ± 2 kJ/mol

reactant: NC1NNCNN1
product: C1=NNCNN1.N
reaction energy: 12 ± 2 kJ/mol

reactant: NC1NNCNN1
product: [NH3+]C1[N-]NCNN1
reaction energy: 233 ± 2 kJ/mol

reactant: NC1NNCNN1
product: N/C=N/NCNN
reaction energy: 13 ± 2 kJ/mol

reactant: NC1NNCNN1
product: N=CNNCNN
reaction energy: 31 ± 2 kJ/mol

reactant: NC1NNCNN1
product: C=NNC(N)NN
reaction energy: 30 ± 2 kJ/mol

reactant: COc1ccc(C(=S)CC=O)cc1
product: C=C(S)c1ccc(OC)cc1.[C-]#[O+]
reaction energy: 21 ± 4 kJ/mol

reactant: COc1ccc(C(=S)CC=O)cc1
product: C=COC1C=C(OC)C=CC1=C=S
reaction energy: 216 ± 4 kJ/mol

reactant: COc1ccc(C(=S)CC=O)cc1
product: COC1=CC2C(=O)CC(=S)C2=CC1
reaction energy: 43 ± 4 kJ/mol

reactant: COc1ccc(C(=S)CC=O)cc1
product: C=O.O=CCC(=S)c1ccccc1
reaction energy: 62 ± 4 kJ/mol

reactant: COC(Cl)=C1CCC1
product: COC1=C(Cl)CCC1
reaction energy: -95 ± 2 kJ/mol